Calculated relative energies of isomers, kcal/mol (electronic energies, gas phase; best shapes found; machine-learned potential, ±0.7 kcal/mol)

isomer,energy
C=C(/C=N/C)CC(C)C=N,0.0
C=NCC(=C)CC(C)C=N,4.3
C[C@@H]1CC2=CN(C)[C@@H]2[C@@H]1N,15.5
CC(C=N)CC1=CN(C)C1,18.6
CN1CC2(C1)CC2(C)C=N,19.7